[R]C(O)(CC1CC1)OC (loss of methanol): calculated barriers against R (electronic energies, gas phase; products apart; lowest routes found; ±0.7 kcal/mol)

R = aminomethyl: COC(O)(CN)CC1CC1 → CO.NCC(=O)CC1CC1

R,barrier relative to R = H / kcal/mol,reaction energy / kcal/mol
cyclopropyl,-5.0,8.0
methylthio,-3.3,0.9
dimethylphosphino,-1.7,10.3
isopropenyl,-0.6,10.2
dihydroxyboryl,-0.2,10.8
H,0.0,15.8
aminomethyl,0.4,14.0
(R = H: 46.8 kcal/mol)